Calculated reactions, lowest barriers found (gas phase, no zero-point energy; reactants and products apart; machine-learned potential, ±1.6 kJ/mol)

From N=CBr.NO
* Br.N=CNO, barrier 71 kJ/mol   ΔE -34 kJ/mol
* Br.N=CON, barrier 113 kJ/mol   ΔE -27 kJ/mol
* NOC(N)Br, barrier 202 kJ/mol   ΔE -79 kJ/mol